Calculated reaction energies (gas phase, no zero-point energy; relative to the pair in contact; products in contact; machine-learned potential, ±0.9 kcal/mol)

{"reactant": "C=CC(=O)CC(=O)O.O=P([O-])(O)O", "reactions_kcal_mol": [{"product": "C=CC(=O)/C=C(/[O-])O.O=P(O)(O)O", "reaction_energy": 1.8, "type": "hydrogen transfer between molecules"}, {"product": "C=CC(O)(COP(=O)([O-])O)C(=O)O", "reaction_energy": 2.6}]}